Easiest computed reactions found for C1=CC1, by partner (gas phase, electronic energies; relative to separate molecules; machine-learned potential, ±0.5 kcal/mol)

| partner | products | barrier (kcal/mol) | reaction energy (kcal/mol) |
|---|---|---|---|
| dimethylborane | CB(C)C1CC1 | -2 | -65 |
| furan | C1=C[C@H]2O[C@@H]1[C@@H]1C[C@@H]12 | 14 | -37 |
| methylborane | CB/C=C\C | 14 | -72 |
| dimethylamine | C[NH+](C)C1[CH-]C1 | 22 | 17 |
| hydrogen chloride | C=CCCl | 27 | -51 |
| ethanol | CCOC1CC1 | 40 | -43 |